Calculated reactions, lowest barriers found (gas phase, electronic energies; relative to separate molecules; from a machine-learned potential)

reaction, barrier, reaction energy (kcal/mol)
CC(C)N(C)F.FC1=NC2=C(N1)S2 -> CC(C)N(C)Sc1[nH]c(F)nc1F | 25.9 ± 2.2 | -115.8 ± 0.9